Computed reactions, easiest found (electronic energies, gas phase; products apart; machine-learned potential, ±0.03 eV)

reactant: C=C1N[C@@H](F)C(=N)[C@H]1NC
product: C=C1N=CC(=N)C1NC.F
barrier: 1.87 eV
reaction energy: 0.47 eV